Calculated reaction path (gas phase, no zero-point energy; machine-learned potential, ±0.03 eV)

C/N=C(CO)/C(C)=N/CO → C=NC(=C)/C(C)=N/CO.O (loss of water)

22
reactant, positions in Å
C -1.0 -1.9 2.4
N -1.1 -0.8 1.5
C -0.1 -0.7 0.6
C 1.1 -1.6 0.5
O 1.2 -2.2 -0.8
C -0.2 0.4 -0.3
C -1.4 1.4 -0.1
N 0.7 0.5 -1.2
C 0.7 1.6 -2.2
O 0.9 2.9 -1.5
H -0.8 -2.9 2.0
H -0.3 -1.7 3.2
H -2.0 -2.0 3.0
H 2.0 -0.9 0.7
H 1.1 -2.4 1.2
H 1.3 -1.4 -1.4
H -1.1 2.1 0.7
H -1.5 2.0 -1.0
H -2.3 0.9 0.1
H -0.3 1.7 -2.7
H 1.4 1.5 -2.9
H 1.8 2.9 -1.1

22
transition state, 2.78 eV above the reactant
C -1.2 -2.3 1.8
N -1.2 -1.0 1.3
C -0.0 -0.5 0.8
C 1.1 -1.4 0.7
O 0.6 -2.7 -0.1
C -0.1 0.6 -0.1
C -1.3 1.5 0.1
N 0.8 0.8 -1.0
C 0.7 2.0 -1.8
O 0.9 3.2 -1.2
H -0.3 -2.8 0.5
H -0.3 -2.7 2.3
H -2.1 -2.6 2.2
H 1.9 -1.0 0.0
H 1.5 -1.8 1.6
H 0.3 -2.3 -1.0
H -1.0 2.4 0.7
H -1.7 2.0 -0.9
H -2.1 1.0 0.5
H -0.2 2.1 -2.3
H 1.5 1.8 -2.6
H 1.8 3.1 -0.7

22
product, 0.32 eV relative to the reactant
C -1.0 -2.0 2.2
N -0.9 -0.7 2.0
C 0.2 -0.3 1.3
C 1.4 -0.5 1.6
O 0.7 -2.6 -0.8
C -0.2 0.6 0.1
C -1.3 1.6 0.3
N 0.4 0.3 -1.0
C 0.2 1.2 -2.2
O 0.6 2.5 -1.9
H 0.6 -3.0 -1.7
H -0.3 -2.7 1.7
H -1.8 -2.4 2.8
H 2.2 -0.1 1.0
H 1.7 -1.1 2.5
H 0.8 -1.7 -1.0
H -0.9 2.3 1.1
H -1.5 2.2 -0.6
H -2.1 1.1 0.8
H -0.9 1.2 -2.4
H 0.7 0.7 -3.0
H 1.5 2.5 -1.8

Bond lengths, start to saddle to product (Å; atoms in order): C1–H11 1.09, 1.70, 4.31; C4–O5 1.41, 1.59, 3.30; O5–H11 3.51, 1.07, 0.96


C/C=C/C#CCN → CCC=C=C=CN ([1,5] hydrogen shift)

16
reactant, positions in Å
C 1.4 2.7 1.9
C 1.2 1.6 1.0
C 0.1 0.9 0.9
C -0.2 -0.2 -0.0
C -0.4 -1.1 -0.8
C -0.6 -2.1 -1.7
N -1.9 -2.8 -1.4
H 0.6 2.9 2.5
H 2.3 2.5 2.6
H 1.7 3.7 1.4
H 2.0 1.4 0.3
H -0.7 1.1 1.6
H -0.7 -1.7 -2.7
H 0.2 -2.9 -1.7
H -2.6 -2.2 -1.3
H -2.1 -3.5 -2.1

16
transition state, 2.91 eV above the reactant
C 0.9 2.1 0.3
C 0.8 0.7 0.6
C 0.0 0.2 1.7
C -0.2 -1.1 1.6
C -0.4 -1.8 0.6
C -0.3 -1.5 -0.8
N -1.5 -1.8 -1.6
H 0.0 2.7 0.6
H 1.7 2.6 0.8
H 1.1 2.3 -0.8
H 1.7 0.1 0.4
H -0.6 0.9 2.3
H 0.0 -0.1 -0.4
H 0.6 -1.7 -1.3
H -2.3 -1.5 -1.2
H -1.3 -1.5 -2.5

16
product, 0.18 eV relative to the reactant
C 1.2 2.7 0.8
C 1.6 1.3 0.5
C 0.6 0.3 1.0
C -0.1 -0.5 0.2
C -0.7 -1.3 -0.6
C -1.3 -2.2 -1.4
N -2.2 -3.1 -1.0
H 0.3 3.0 0.3
H 1.0 2.9 1.9
H 2.0 3.4 0.5
H 2.5 1.1 1.0
H 0.3 0.3 2.0
H 1.7 1.1 -0.6
H -1.1 -2.2 -2.5
H -2.6 -3.0 -0.1
H -2.9 -3.4 -1.7

Changing bonds at start, saddle and product (Å; atoms numbered as listed): C6–H13 1.10, 1.50, 4.59; C2–H13 5.32, 1.47, 1.09